Computed activation energies (electronic energies, gas phase; closed-shell steps only)

reaction, barrier (kcal/mol)
CN=C=C1CNC(C)N1C >> C=CNCC(=C=NC)NC  69.5 ± 0.7
CN=C=C1CNC(C)N1C >> C=NC#CN(C)C(C)NC  86.1 ± 2.1
CCC#CC(=O)C(F)=S >> CC=C=C=C(O)C(F)=S  61.4 ± 0.6
CCC#CC(=O)C(F)=S >> CCC1=C=C2OC2(F)S1  72.0 ± 0.6
CCC#CC(=O)C(F)=S >> OC(=C=C1CC1)C(F)=S  74.5 ± 2.1